Computed reactions, easiest found (gas phase, no zero-point energy; products apart; machine-learned potential, ±0.5 kcal/mol)

reaction, reaction energy, barrier (kcal/mol)
C=CCCBS >> SB1CCCC1  -25  29
C=CCCBS >> CC1CCB1S  -3  32
C=CCCBS >> SBCC1CC1  +6  34
C=CCCBS >> B=S.C=CCC  +13  55
C=CCCBS >> C=BS.C=CC  +40  70
N#CCBCCO >> C=C=NBCCO  +3  28
N#CCBCCO >> C=CBCC#N.O  +10  52
N#CCBCCO >> N=C=CBCCO  +16  80
CBCC(=O)O >> C=C=O.CBO  +6  19
CBCC(=O)O >> CB1CC(O)O1  -12  49
CBCC(=O)O >> CC1(O)CBO1  -5  62
CBCC(=O)O >> CBC=C=O.O  +21  64
C=CCBCCCl >> C=C.C=CCBCl  -1  18
C=CCBCCCl >> CC1CB1CCCl  +9  25
C=CCBCCCl >> C=CBCC=C.Cl  +16  54